Isomers, calculated energies in kJ/mol (gas phase, electronic energies; best shapes found; machine-learned potential, ±3 kJ/mol)

isomer,energy
N=C(C[SiH3])OCB(O)O,0
OB(O)COC1C[SiH2]N1,0
NC1(C[SiH3])OCB(O)O1,16
N/C(=C\[SiH3])OCB(O)O,51